Calculated relative energies of isomers, kcal/mol (gas phase, electronic energies; best shapes found)

isomer,energy
OC(=[OH+])CC(F)(F)F,0.0
CC(=[OH+])OC(F)(F)F,8.7 ± 0.6
O=C([OH2+])CC(F)(F)F,20.4 ± 0.6
OC(O)(F)C[C+](F)F,38.5 ± 0.6

---

isomer,energy
CC(=C=O)NC=C(C)C,0.0
CC(=C=O)C1NC1(C)C,1.0 ± 0.6
CC#COC(C)(C)C=N,22.6 ± 0.6

---

isomer,energy
CC1CC(O)=C(CN)[SiH2]1,0.0
C[C@@H]1CC(=O)[C@@H](CN)[SiH2]1,0.5 ± 0.6
CC(C)[SiH2]C(=C=O)CN,11.3 ± 0.6
NC[C@@H]1[SiH2][C@H]2C[C@]1(O)C2,21.2 ± 0.6
CC/C=C(/O)C(=[SiH2])CN,46.2 ± 0.6

---

isomer,energy
CC1SC(=S)C(C)(C)N1C,0.0
C=CN(C)C(C)(C)C(=S)S,20.6 ± 0.7
C/N=C\CSC(S)=C(C)C,24.3 ± 0.7

---

isomer,energy
C=C=CC(=S)CC#N,0.0
CC#CC(=S)CC#N,1.0 ± 0.6
C=C=C1C(=N)CC1=S,20.1 ± 0.6
C#CC1=C(S)CC1=N,20.6 ± 0.6
C=C=C1C(=N)C=C1S,23.8 ± 0.6
C=C=C(C#[NH+])C(=C)[S-],64.7 ± 2.1

---

isomer,energy
Cc1ccc(CCS)o1,0.0
CC12CC=C(CCS1)O2,25.7 ± 0.6
C[C@@]12C[C@H]1C(=O)CCS2,32.8 ± 0.6
CC1(O)CC=C=CCS1,38.8 ± 0.6
C[C@@]12O[C@]3(CCS1)C[C@@H]32,47.1 ± 0.6
CC1=[O+]C(CC[S-])=CC1,64.5 ± 2.1

---

isomer,energy
C=C(F)C(=O)NO,0.0
C=C(F)C(=O)ON,2.4 ± 0.5
C=C(F)/C(O)=[NH+]\[O-],20.0 ± 0.5
C=C(F)C1(O)NO1,21.9 ± 0.5

---

isomer,energy
C[C@@H]1CON[C@H]1/C=N/O,0.0
C[C@@H]1CON[C@H]1CN=O,15.2 ± 0.6
C=C(C)C(CN=O)NO,25.6 ± 0.6

---

isomer,energy
CSC(=C=CCO)C=O,0.0
CSC(C#CC=O)CO,4.0 ± 0.6
CSC(=C=C=CO)CO,15.1 ± 0.6
C[S+]1[C-]2C(C=O)OCC21,32.5 ± 0.6

---

isomer,energy
[NH+]#CCCC(=O)O,0.0
N#CCCC(O)=[OH+],4.3 ± 0.5
N#CCCC(=O)[OH2+],22.5 ± 0.5